Isomers, calculated energies in kcal/mol (electronic energies, gas phase; best shapes found; machine-learned potential)

isomer,energy
C=C/P=C/C=C/N,0.0
NC=C=CP1CC1,17.7 ± 0.5
C=CPC=C=CN,23.8 ± 0.5
C#CC(N)CC=P,28.8 ± 0.5
N/C=C1\C=[PH]=CC1,34.5 ± 2.1

isomer,energy
C=NCCC(=N)N,0.0
CN1CCC(N)=N1,6.9 ± 0.5
CN1CCC(=N)N1,15.0 ± 0.5
CCN(C)N=C=N,32.6 ± 0.5
C[NH+]1CC=C(N)[N-]1,43.8 ± 0.5

isomer,energy
C/N=C/[C@H](N)[C@@H](C)S,0.0
CN[C@H]1S[C@H](C)[C@H]1N,0.2 ± 0.6
C[C@H]1SN(C)C[C@@H]1N,3.4 ± 0.6
CN/C=C(/N)C(C)S,5.1 ± 0.6
C/N=[C-]/[C@H]([NH3+])[C@@H](C)S,64.8 ± 0.6

isomer,energy
C[C@H]1N=C=NC(=O)[C@@H]1O,0.0
CC(C=O)/N=C1N=C/1O,20.6 ± 0.6
CC1NC#[N+]C([O-])=C1O,25.0 ± 2.2